Calculated reaction energies (gas phase, no zero-point energy; products apart; ±0.6 kcal/mol)

product, reaction energy (kcal/mol)

From CC(C)O/C=C/CF
C=CC.O=CCCF	12  (loss of propene)
C=CC(F)OC(C)C	-4  ([1,3] shift of a group)
C=CC.O/C=C/CF	19  (loss of propene)
C=C=COC(C)C.F	27  (loss of hydrogen fluoride)
C#CCF.CC(C)O	35

* * *

From C[C@H]1C[C@]1(C#CCl)C=O
C=CCC(=C=CCl)C=O	-8
CC1CC2=C(Cl)OC=C21	-14
C=C(C)/C(C#CCl)=C\O	-1